Loss of isocyanic acid: 5 computed examples (gas phase, no zero-point energy; products apart; closed-shell steps only; ±2 kJ/mol)

barrier, reaction energy in kJ/mol
- NC(=O)c1c[nH]c2ccccc12 → N=C=O.c1ccc2[nH]ccc2c1: 299, 83
- CC1(OC#N)BC1 → CC1=CB1.N=C=O: 79, -123
- CCC(C#N)(OC#N)SC → C/C=C(/C#N)SC.N=C=O: 100, -67
- CC(N)(N)C(N)=O → CC(N)N.N=C=O: 389, 88
- CC1C(O)=C1C(N)=O → CC1C=C1O.N=C=O: 278, 87